[1,3] hydrogen shift: 10 computed examples (gas phase, electronic energies; closed-shell steps only)

(barrier, reaction energy; kcal/mol)
C[C@@H]1OC2=N[C@@H]1NC2>>C[C@@H]1OC2=CN[C@H]1N2  53 ± 2  -3 ± 1
C[SiH](N)/N=C/S>>C[SiH](N)NC=S  27 ± 1  -14 ± 1
C1CC2=C(O1)P2>>C1CC2P=C2O1  32 ± 1  -16 ± 1
CC/C(=C/N)C(O)S>>CC[C@@H](C=[NH2+])[C@H](O)[S-]  38 ± 1  30 ± 1
CNC(=O)C(=O)C(C)=O>>C=C(O)C(=O)C(=O)NC  70 ± 1  1 ± 1
C/C=N/C(N)=C\N>>C=CN/C(N)=C\N  70 ± 1  6 ± 1
C=C1CC2=C(C)SCOC12S>>C=C1C[C@@H]2C(C)=[S+]CO[C@]12[S-]  42 ± 1  35 ± 2
C=C(C(C)=O)C(=O)Cl>>C=C(O)C(=C)C(=O)Cl  68 ± 1  10 ± 1
CC[BH-]1[SH+]C1(C)S>>CC[BH-]1SC1(C)[SH2+]  34 ± 1  29 ± 1
NC(O)/C(O)=C\O>>NC(O)C(=O)CO  64 ± 1  -11 ± 1